Calculated reactions, lowest barriers found (gas phase, electronic energies; products apart; closed-shell steps only; machine-learned potential)

Reactions of CCC(C)(C)B(O)O

| product | reaction energy (kJ/mol) | barrier (kJ/mol) | kind |
|---|---|---|---|
| CC=C(C)C.OBO | +109 ± 2 | 261 ± 2 |  |
| CCC(C)C.O=BO | +87 ± 2 | 272 ± 2 |  |
| C=C(C)CC.OBO | +114 ± 2 | 279 ± 2 |  |
| C.C=C(CC)B(O)O | +65 ± 2 | 355 ± 9 | loss of methane |
| CC(C)CCB(O)O | -8 ± 2 | 432 ± 2 |  |
| CC1(C)CCOB1O.[H][H] | +115 ± 2 | 469 ± 3 | loss of hydrogen |

Reactions of C#CC(C)(C)CC

| product | reaction energy (kJ/mol) | barrier (kJ/mol) | kind |
|---|---|---|---|
| C=C.C=C=C(C)C | +104 ± 1 | 246 ± 1 | loss of ethylene |
| C#C.C=C(C)CC | +114 ± 1 | 419 ± 1 | loss of acetylene |
| C#C.CC=C(C)C | +110 ± 1 | 419 ± 1 | loss of acetylene |

Reactions of CCC(C)(C)OC(F)(F)F

| product | reaction energy (kJ/mol) | barrier (kJ/mol) | kind |
|---|---|---|---|
| C=C(C)CC.OC(F)(F)F | +69 ± 3 | 204 ± 3 |  |
| CC=C(C)C.OC(F)(F)F | +64 ± 3 | 213 ± 3 |  |
| CCC(C)(C)F.O=C(F)F | +33 ± 3 | 239 ± 3 |  |
| CC1(C)CCC(F)(F)O1.F | -3 ± 3 | 419 ± 3 | loss of hydrogen fluoride |

Reactions of CCC(C)(C)S(C)(=O)=O

| product | reaction energy (kJ/mol) | barrier (kJ/mol) | kind |
|---|---|---|---|
| CC=C(C)C.CS(=O)O | +122 ± 3 | 226 ± 3 |  |
| C=S(=O)(O)C(C)(C)CC | +192 ± 3 | 259 ± 3 | [1,3] hydrogen shift |
| C=C.CC(C)=S(C)(=O)O | +328 ± 3 | 374 ± 3 | loss of ethylene |

Reactions of CCC(C)(C)O

| product | reaction energy (kJ/mol) | barrier (kJ/mol) | kind |
|---|---|---|---|
| C=C(C)CC.O | +63 ± 1 | 287 ± 1 | loss of water |
| CC=C(C)C.O | +59 ± 1 | 292 ± 1 | loss of water |
| C.CCC(C)=O | +29 ± 1 | 360 ± 1 | loss of methane |
| CC.CC(C)=O | +40 ± 1 | 363 ± 1 | loss of ethane |
| CC1(C)CC1.O | +90 ± 1 | 398 ± 1 | loss of water |

Reactions of CCC(C)(C)P(C)C

| product | reaction energy (kJ/mol) | barrier (kJ/mol) | kind |
|---|---|---|---|
| C.C=C(CC)P(C)C | +78 ± 2 | 365 ± 9 | loss of methane |
| C.C=P(C)=C(C)CC | +229 ± 2 | 387 ± 3 | loss of methane |
| C.C=PC(C)(C)CC | +109 ± 2 | 408 ± 2 | loss of methane |

Reactions of CCC(C)(C)C(C)C

| product | reaction energy (kJ/mol) | barrier (kJ/mol) | kind |
|---|---|---|---|
| C=C(C)CC.CCC | +87 ± 1 | 457 ± 1 |  |
| C=CC.CCC(C)C | +95 ± 1 | 464 ± 2 | loss of propene |
| CC.CC(C)=C(C)C | +82 ± 1 | 472 ± 2 | loss of ethane |

Reactions of CCC(C)(C)C#N

| product | reaction energy (kJ/mol) | barrier (kJ/mol) | kind |
|---|---|---|---|
| C=C.CC(C)=C=N | +227 ± 2 | 299 ± 2 | loss of ethylene |
| CC1(C)[C]NCC1 | +167 ± 2 | 383 ± 2 |  |
| CC1(C)CCC1=N | +89 ± 2 | 434 ± 2 |  |
| CCC1(C)CC1=N | +163 ± 2 | 473 ± 2 |  |
| CC1C(=N)C1(C)C | +162 ± 2 | 478 ± 2 |  |